Calculated reaction path (electronic energies, gas phase; ±1.9 kJ/mol)

NC1=CCC1(N)O → C=C/C(N)=C(\N)O (ring opening)

Start (Å)
N 0.824 0.972 -1.694
C 0.172 0.751 -0.496
C -0.682 1.391 0.318
C -0.802 0.225 1.287
C 0.153 -0.529 0.310
N -0.423 -1.724 -0.259
O 1.442 -0.843 0.779
H 0.853 1.938 -1.978
H 1.744 0.560 -1.716
H -1.135 2.370 0.306
H -1.789 -0.229 1.393
H -0.362 0.381 2.271
H 0.029 -1.940 -1.139
H -1.407 -1.586 -0.450
H 1.375 -1.719 1.169

Saddle point (Å), 149 kJ/mol above the start
N 1.139 1.243 -1.314
C 0.209 0.672 -0.452
C -0.927 1.198 0.104
C -1.134 0.473 1.314
C 0.349 -0.645 0.120
N -0.467 -1.786 -0.166
O 1.648 -1.054 0.286
H 1.410 2.183 -1.079
H 1.948 0.663 -1.465
H -1.562 1.973 -0.307
H -2.133 0.247 1.681
H -0.372 0.501 2.079
H -0.285 -2.101 -1.115
H -1.446 -1.560 -0.087
H 1.613 -1.990 0.506

Product (Å), -20 kJ/mol from the start
N 1.218 1.465 -0.844
C 0.317 0.512 -0.302
C -0.998 1.039 0.056
C -1.712 0.711 1.140
C 0.632 -0.795 -0.274
N -0.154 -1.874 0.158
O 1.852 -1.191 -0.760
H 1.383 2.228 -0.202
H 2.101 1.037 -1.082
H -1.390 1.782 -0.630
H -2.690 1.137 1.308
H -1.326 0.037 1.895
H -0.299 -2.533 -0.598
H -1.053 -1.565 0.501
H 2.111 -1.973 -0.263

Changing bonds at start, saddle and product (Å; atoms numbered as listed): C4-C5 1.56, 2.21, 3.12


O[C@H]1[C@H]2C[C@]21Br → O=C[C@H]1C[C@@H]1Br

Start (Å)
O 1.734 -1.039 -0.245
C 0.399 -0.805 -0.570
C -0.651 -0.397 0.405
C -0.171 0.990 0.728
C -0.217 0.537 -0.689
Br -1.179 1.302 -2.111
H 1.997 -0.435 0.452
H 0.094 -1.522 -1.320
H -1.619 -0.826 0.594
H 0.778 1.149 1.228
H -0.939 1.697 1.015

Saddle point (Å), 139 kJ/mol above the start
O 1.699 -1.163 -0.162
C 0.374 -1.166 -0.321
C -0.567 -0.366 0.285
C -0.181 0.999 0.706
C 0.147 0.938 -0.766
Br -1.339 1.581 -1.832
H 1.983 -0.257 0.015
H 0.044 -2.026 -0.890
H -1.602 -0.580 0.072
H 0.686 1.086 1.354
H -1.018 1.607 1.027

Product (Å), -126 kJ/mol from the start
O 1.776 -1.257 -0.066
C 0.583 -1.455 -0.112
C -0.416 -0.365 -0.065
C -0.089 0.838 0.810
C 0.011 0.953 -0.657
Br -1.275 1.979 -1.615
H 0.989 0.982 -1.110
H 0.186 -2.480 -0.194
H -1.456 -0.639 -0.163
H 0.841 0.786 1.357
H -0.924 1.313 1.301

Bond lengths, start to saddle to product (Å; atoms in order): O1-H7 0.96, 0.97, 2.59; C2-C5 1.48, 2.16, 2.53; C5-H7 2.67, 2.33, 1.08